Reactions found by calculation (gas phase, no zero-point energy; machine-learned potential, ±3 kJ/mol)

O=C(NO)[C:1]12C3=[P:3]1(C3)[O:2]2 → O=C(NO)[C:1](C1=[P:3]C1)=[O:2] (rearrangement): broken C1–P3, O2–P3; Ea = 65 kJ/mol, energy change -134 kJ/mol

O=C(NO)[C:1]12C3=[P:3]1([O:2]2)[CH2:4]3 → O=C(NO)[C:1](C1=[PH:3]=[CH:4]1)=[O:2] (rearrangement): broken C1–P3, O2–P3, C4–H5; formed P3–H5; Ea = 150 kJ/mol, energy change -98 kJ/mol